Lowest calculated barriers found (electronic energies, gas phase; products apart; machine-learned potential)

**NCON1CCC1=C=C=S**
  NC=O.S=C=CC1=NCC1   reaction energy -1.97 ± 0.03 eV, barrier 1.66 ± 0.03 eV
  NCO[N-]CCC#CC#[S+]   reaction energy 1.67 ± 0.09 eV, barrier 1.85 ± 0.09 eV  (ring opening)
  NCOC(=C=S)C1=NCC1   reaction energy -1.21 ± 0.03 eV, barrier 1.98 ± 0.09 eV  ([1,3] shift of a group)
  C=C.NCON=C=C=C=S   reaction energy 1.16 ± 0.03 eV, barrier 2.18 ± 0.03 eV  (retro-[2+2] cycloaddition)
  NC=O.S=C=C=C1CCN1   reaction energy -1.79 ± 0.03 eV, barrier 2.76 ± 0.03 eV